Computed activation energies (gas phase, no zero-point energy; relative to separate molecules; closed-shell steps only; from a machine-learned potential)

{
 "reactant": "CCC(F)/C(S)=C(\\N)O",
 "reactions_kj_mol": [
  {
   "product": "CCC(F)C(=S)C(N)=O.[H][H]",
   "barrier": 238,
   "error": 3,
   "type": "loss of hydrogen"
  },
  {
   "product": "CC[C@H](F)[C@H](S)C(=N)O",
   "barrier": 277,
   "error": 3,
   "type": "[1,3] hydrogen shift"
  },
  {
   "product": "C=C.NC(O)/C(S)=C\\F",
   "barrier": 308,
   "error": 3,
   "type": "loss of ethylene"
  }
 ]
}

---

{
 "reactant": "C=NCN(C)CNN",
 "reactions_kj_mol": [
  {
   "product": "CN1CC=NC1.NN",
   "barrier": 324,
   "error": 2
  }
 ]
}

---

{
 "reactant": "C[C@@]1(Br)[C@@H](Br)N[C@H]1N",
 "reactions_kj_mol": [
  {
   "product": "Br.C[C@@]1(Br)C=N[C@H]1N",
   "barrier": 80,
   "error": 2,
   "type": "loss of hydrogen bromide"
  },
  {
   "product": "Br.CC1=C(N)NC1Br",
   "barrier": 239,
   "error": 2,
   "type": "loss of hydrogen bromide"
  }
 ]
}

---

{
 "reactant": "C[C@]12OCN(C#N)CN1[C@@H]2O",
 "reactions_kj_mol": [
  {
   "product": "CC1(C=O)NCN(C#N)CO1",
   "barrier": 182,
   "error": 3
  },
  {
   "product": "CC1OCN(C#N)CN1C=O",
   "barrier": 326,
   "error": 3
  }
 ]
}

---

{
 "reactant": "C[C@](Cl)(CF)[C@H](Cl)CF",
 "reactions_kj_mol": [
  {
   "product": "C/C(=C\\F)C(Cl)CF.Cl",
   "barrier": 244,
   "error": 3,
   "type": "loss of hydrogen chloride"
  },
  {
   "product": "C/C(CF)=C(/Cl)CF.Cl",
   "barrier": 260,
   "error": 3,
   "type": "loss of hydrogen chloride"
  },
  {
   "product": "C=C(CF)C(Cl)CF.Cl",
   "barrier": 276,
   "error": 3,
   "type": "loss of hydrogen chloride"
  },
  {
   "product": "C=C(Cl)C(C)(Cl)CF.F",
   "barrier": 280,
   "error": 3,
   "type": "loss of hydrogen fluoride"
  },
  {
   "product": "CC(Cl)(/C=C/F)CF.Cl",
   "barrier": 284,
   "error": 3,
   "type": "loss of hydrogen chloride"
  }
 ]
}

---

{
 "reactant": "O=C1[C@H](O)[C@H]1O.OCOC1NO1",
 "reactions_kj_mol": [
  {
   "product": "[O-]C1([NH+]2OC2OCO)C(O)C1O",
   "barrier": 28,
   "error": 4,
   "type": "addition"
  }
 ]
}

---

{
 "reactant": "COC([O-])(F)/C=C/C1CC1",
 "reactions_kj_mol": [
  {
   "product": "CF.O=C([O-])/C=C/C1CC1",
   "barrier": 237,
   "error": 3,
   "type": "loss of fluoromethane"
  },
  {
   "product": "O=C([O-])F.[CH-]=CC1CC1.[CH3+]",
   "barrier": 358,
   "error": 9
  }
 ]
}

---

{
 "reactant": "C[C@H]1O[C@]1(N)F",
 "reactions_kj_mol": [
  {
   "product": "CC(O)C(=N)F",
   "barrier": 138,
   "error": 2
  },
  {
   "product": "CC1OC1=N.F",
   "barrier": 182,
   "error": 2,
   "type": "loss of hydrogen fluoride"
  },
  {
   "product": "CC(=O)C(N)F",
   "barrier": 186,
   "error": 2
  },
  {
   "product": "CC(F)C(N)=O",
   "barrier": 193,
   "error": 2
  },
  {
   "product": "C=CC(N)(O)F",
   "barrier": 233,
   "error": 2
  }
 ]
}

---

{
 "reactant": "C=C[C@H](O)[C@@](C)(F)C(=C)C",
 "reactions_kj_mol": [
  {
   "product": "C/C(F)=C(\\C)CC/C=C\\O",
   "barrier": 146,
   "error": 3,
   "type": "[3,3] sigmatropic shift"
  },
  {
   "product": "C=C1CCC[C@H](O)[C@@]1(C)F",
   "barrier": 213,
   "error": 3
  }
 ]
}

---

{
 "reactant": "COCC(=C=CO)OC",
 "reactions_kj_mol": [
  {
   "product": "COC/C(=C\\C=O)OC",
   "barrier": 159,
   "error": 2,
   "type": "[1,3] hydrogen shift"
  },
  {
   "product": "CO.COCC#CC=O",
   "barrier": 204,
   "error": 2,
   "type": "loss of methanol"
  },
  {
   "product": "COC/C(=C/C=O)OC",
   "barrier": 210,
   "error": 2,
   "type": "[1,3] hydrogen shift"
  },
  {
   "product": "C=O.COCC#CCO",
   "barrier": 226,
   "error": 2,
   "type": "loss of formaldehyde"
  }
 ]
}

---

{
 "reactant": "C=C(C)C(C)CC(N)=S",
 "reactions_kj_mol": [
  {
   "product": "C=C(N)SC/C(C)=C/C",
   "barrier": 158,
   "error": 3,
   "type": "[3,3] sigmatropic shift"
  },
  {
   "product": "C[C@H]1CC(=N)SC[C@H]1C",
   "barrier": 239,
   "error": 3
  },
  {
   "product": "C=C1CS[C@H](N)C[C@@H]1C",
   "barrier": 239,
   "error": 3
  },
  {
   "product": "CC1CC(=S)NC1(C)C",
   "barrier": 253,
   "error": 3
  },
  {
   "product": "C=C(N)S.C=CC(=C)C",
   "barrier": 260,
   "error": 3
  },
  {
   "product": "C[C@H]1CNC(=S)C[C@@H]1C",
   "barrier": 328,
   "error": 3
  },
  {
   "product": "C[C@H]1CC(=S)NC[C@H]1C",
   "barrier": 329,
   "error": 3
  },
  {
   "product": "C=C(C)C(C)C.N=C=S",
   "barrier": 388,
   "error": 3
  }
 ]
}

---

{
 "reactant": "B/C(NC)=C(O)/C(C)=C/C",
 "reactions_kj_mol": [
  {
   "product": "BC(=N/C)/C(O)=C(/C)CC",
   "barrier": 174,
   "error": 3,
   "type": "[1,5] hydrogen shift"
  },
  {
   "product": "BC(=N)/C(O)=C(/C)C(C)C",
   "barrier": 261,
   "error": 3,
   "type": "[1,5] shift of a group"
  }
 ]
}